Substitution at oxygen, calculated barrier and reaction energy (gas phase, electronic energies; reactants and products apart; closed-shell steps only; machine-learned potential)

barrier, reaction energy in kJ/mol
- O=[N+]([O-])c1ccccn1.P → O=Nc1ccccn1.O=[PH3]: 167 ± 9, -85 ± 3
- C=[O+][O-].CP(C)c1ccccn1 → C=O.CP(C)(=O)c1ccccn1: 23 ± 4, -533 ± 4
- C#[N+][O-].CP(C)c1ccccn1 → C#N.CP(C)(=O)c1ccccn1: 167 ± 4, -360 ± 4
- C#[N+][O-].N#Cc1ccccn1 → C#N.N#Cc1cccc[n+]1[O-]: 225 ± 3, -43 ± 3
- C=[N+](C)[O-].Sc1ccccn1 → C=NC.O=[SH]c1ccccn1: 224 ± 3, -25 ± 3
- C#[N+][O-].CN(C)c1ccccn1 → C#N.C[N+](C)([O-])c1ccccn1: 208 ± 4, -3 ± 4
- Nc1ccc(-c2ccccn2)cc1.O=[N+]([O-])O → O=NO.[NH2+]=C1C=CC(=C2C=CC=CN2[O-])C=C1: 249 ± 5, 55 ± 5
- C=[N+](C)[O-].NCc1ccccn1 → C=NC.NCc1cccc[n+]1[O-]: 220 ± 4, 16 ± 4
- CS.O=[N+]([O-])c1ccccn1 → C[SH]=O.O=Nc1ccccn1: 232 ± 4, 62 ± 3